Loss of hydrogen bromide: 6 computed examples (gas phase, no zero-point energy; products apart; closed-shell steps only; from a machine-learned potential, ±0.6 kcal/mol)

reaction energy, barrier in kcal/mol
C/C=C(\CCl)C(C)Br → Br.C=C/C(=C/C)CCl: 20, 47
C[C@H](Cl)[C@H]1C[C@]1(C)Br → Br.CC1=C[C@@H]1[C@H](C)Cl: 41, 67
C[C@@H]1C[C@H](Br)C1 → Br.CC1C=CC1: 27, 58
C[C@H](O)[C@H](F)P(O)Br → Br.C[C@H](O)[C@H](F)P=O: 37, 49
C[C@H]1C(=S)C[C@H]1Br → Br.CC1C=CC1=S: 21, 57
O=C(O)C/C=C/C(O)Br → Br.O=C/C=C/CC(=O)O: 9, 24